Isomers, calculated energies in kcal/mol (gas phase, electronic energies; best shapes found)

BN(C)C(CS)=C(C)C < BN(C)C(CS)C(=C)C < C[NH+]1[BH2-]C12CSC2(C)C < C=C(C)C1(CS)[BH2-][NH+]1C
0, 1 ± 1, 19 ± 1, 23 ± 1

---

CSc1ccccn1 < C=[S+]C1=CC=CC[N-]1 < CSC1=NC=C=CC1
0, 71 ± 2, 72 ± 1